Calculated reactions, lowest barriers found (gas phase, electronic energies; reactants and products apart; closed-shell steps only)

reaction, barrier, reaction energy (kJ/mol)
N=C(C(=S)CN)C1=CC1>>C=C1[CH-][S+]=C(CN)C1=N,148 ± 3,-110 ± 9
N=C(C(=S)CN)C1=CC1>>NCC(=S)C(N)=C1C=C1,287 ± 3,9 ± 3
N=C(C(=S)CN)C1=CC1>>C/C=C1N=C\1C(=S)CN,293 ± 3,0 ± 3
N=C(C(=S)CN)C1=CC1>>C=N.N=C([C]S)C1=CC1,298 ± 3,308 ± 3
N=C(C(=S)CN)C1=CC1>>C=N.N=C(C=S)C1=CC1,323 ± 3,111 ± 3
N=C(C(=S)CN)C1=CC1>>NCC1=C(N)C2(C=C2)S1,374 ± 9,20 ± 3
OC(C=C=CS)CCS>>C#CCS.O=CCCS,194 ± 3,72 ± 3
OC(C=C=CS)CCS>>OC(/C=C\C=S)CCS,200 ± 3,-63 ± 3
OC(C=C=CS)CCS>>S/C=C\[C@H]1O[C@H]1CCS,211 ± 3,-6 ± 3
OC(C=C=CS)CCS>>OC(/C=C1/CS1)CCS,231 ± 9,-34 ± 3
OC(C=C=CS)CCS>>O.SC=C=C/C=C/CS,292 ± 3,40 ± 3
OC(C=C=CS)CCS>>O.SC=C=C=CCCS,300 ± 3,78 ± 3
OC(C=C=CS)CCS>>C=C=CS.O=CCCS,359 ± 3,62 ± 3
OC(C=C=CS)CCS>>SCCC1CC(S)=CO1,368 ± 3,-106 ± 3
OC(C=C=CS)CCS>>C=S.CC(O)C=C=CS,377 ± 9,111 ± 3
OC(C=C=CS)CCS>>CCS.O=CC=C=CS,388 ± 3,49 ± 3
CSCC(=O)S.O=C(F)SCP>>CSCC(=S)OC(O)(F)SCP,117 ± 4,53 ± 4
CSCC(=O)S.O=C(F)SCP>>CSCC(=O)SC(=O)F.PCS,231 ± 4,34 ± 4
N=C1C=C=NC1>>N=C1[CH-][N+]#CC1,273 ± 9,9 ± 9